[1,6] hydrogen shift, calculated (gas phase, no zero-point energy; closed-shell steps only; from a machine-learned potential, ±3 kJ/mol)

(barrier, reaction energy; kJ/mol)
C=CN/C(F)=C/C>>C=C[C-](F)/[NH+]=C\C  268  132
CC(=C=C(O)O)C#N>>CC(=C=C([O-])O)C#[NH+]  114  108
C/C=C(\CBr)C(C)=C=N>>C=C/C(CBr)=C(/C)[C]N  246  118
C/C=C(\CN)C(C)=C=N>>C=C/C(CN)=C(/C)[C]N  263  123